Calculated reactions, lowest barriers found (gas phase, no zero-point energy; products apart; closed-shell steps only; ±2 kJ/mol)

reaction, barrier, reaction energy (kJ/mol)
C[C@H]1CC(=O)[C@]1(C)N>>C=C1C(=O)CC1C.N,301,+80